Computed activation energies (gas phase, electronic energies; relative to separate molecules; from a machine-learned potential, ±0.7 kcal/mol)

C=C/C=C/N.c1cc[nH]c1

| product | barrier (kcal/mol) |
|---|---|
| C=C[C@@H](C=N)[C@H]1CC=CN1 | 41.1 |
| C/C=C/[C@@H](N)[C@@H]1C=CN=C1 | 41.4 |
| C=CC[C@@H](N)[C@H]1C=CN=C1 | 43.3 |
| C=C[C@@H](C=N)[C@@H]1CC=CN1 | 43.9 |
| C=C(/C=C/N)C1C=CCN1 | 64.8 |

* * *

C=C/C=C/Cl.c1cc[nH]c1

| product | barrier (kcal/mol) |
|---|---|
| C=C[C@@H]1[C@@H](Cl)[C@@H]2C=C[C@H]1N2 | 27.6 |
| Cl/C=C/[C@@H]1C[C@@H]2C=C[C@H]1N2 | 28.2 |
| C[C@@H](/C=C/Cl)[C@H]1C=CN=C1 | 49.7 |
| C=CC[C@@H](Cl)[C@H]1C=CN=C1 | 55.9 |
| C=C/C(=C/Cl)C1C=CCN1 | 62.0 |
| C/C=C/C(Cl)c1ccc[nH]1 | 66.5 |
| ClC/C=C/Cc1ccc[nH]1 | 67.0 |

* * *

C=C/C=C\Cl.c1cc[nH]c1

| product | barrier (kcal/mol) |
|---|---|
| Cl[C@@H]1C=CC[C@@H]2NC=C[C@H]12 | 35.1 |
| ClC/C=C/Cc1cc[nH]c1 | 72.5 |